Calculated reactions, lowest barriers found (gas phase, electronic energies; products apart)

reaction, barrier, reaction energy (kJ/mol)
C[C@H]1C[C@@H](N)N1>>CC(N)CC=N,225 ± 2,-30 ± 2
C[C@H]1C[C@@H](N)N1>>C=CN.CC=N,284 ± 9,56 ± 2
CC1NCC(=S)N(C)O1>>C/C=N/CC(=S)N(C)O,159 ± 3,26 ± 3
CC1NCC(=S)N(C)O1>>C/N=C(\S)CNC(C)=O,212 ± 3,-183 ± 3
CC1NCC(=S)N(C)O1>>CC1NC=C(S)N(C)O1,257 ± 3,55 ± 3
CC1NCC(=S)N(C)O1>>C=NC(=S)CNC(C)O,261 ± 3,-65 ± 3
C=C(F)[C@]1(C)C=C(C)[C@H]1F>>C=C(F)/C(C)=C/C(C)=C/F,126 ± 3,-31 ± 3
C=C(F)[C@]1(C)C=C(C)[C@H]1F>>CC1=C(F)[C@]2(C)[C@@H](F)C[C@H]12,324 ± 3,15 ± 3